[1,3] hydrogen shift, calculated barrier and reaction energy (electronic energies, gas phase; closed-shell steps only; from a machine-learned potential)

(barrier, reaction energy; kJ/mol)
O=C1CCC(F)=C1Cl>>OC1=CCC(F)=C1Cl  321 ± 2  63 ± 2
FC(=S)[C@H]1OC[C@H](F)O1>>F/C(S)=C1\OCC(F)O1  294 ± 3  35 ± 3
C#CC1COC1=O>>C#CC1=C(O)OC1  366 ± 1  105 ± 1
O=C1CCO1>>OC1=CCO1  386 ± 1  138 ± 1
Nc1ccc(C2COC2=O)cc1>>Nc1ccc(C2=C(O)OC2)cc1  385 ± 4  117 ± 4
O=C1OCC1C(F)F>>OC1=C(C(F)F)CO1  380 ± 2  127 ± 2